[3,3] sigmatropic shift: 6 computed examples (gas phase, no zero-point energy; closed-shell steps only; machine-learned potential, ±2 kJ/mol)

barrier, reaction energy in kJ/mol
- C=C1CC=NOC1 → C=C1CC(N=O)C1: 257, 110
- C=NCC(N)(CCl)N=O → C=NCO/N=C(/N)CCl: 131, -48
- C=N[C@@H]1[C@@H](C)CN1C=S → CC1/C=N/CS/C=N\C1: 146, 19
- C=C1CC(O)=C(O)CO1 → C=C(O)C1(O)CC(=O)C1: 158, 0
- C=C(C)N(C)N=C=O → C/N=C(\C)COC#N: 118, -23
- N#CN1PC1(Cl)C=O → ClC1=CON=C=NP1: 212, 171